Computed reactions, easiest found (electronic energies, gas phase; reactants and products apart; closed-shell steps only)

Cc1ccc(CC(=O)S)cc1

| product | reaction energy (kcal/mol) | barrier (kcal/mol) | kind |
|---|---|---|---|
| Cc1ccc(/C=C(/O)S)cc1 | 17 ± 1 | 67 ± 1 | [1,3] hydrogen shift |
| CC1=C[C@H]2SC(=O)C[C@@H]2C=C1 | 17 ± 1 | 68 ± 2 |  |
| Cc1ccc(C)cc1.O=C=S | -7 ± 1 | 71 ± 1 |  |
| Cc1ccc(CSC=O)cc1 | 4 ± 1 | 92 ± 1 |  |

* * *

NCC1=CCCC1CP

| product | reaction energy (kcal/mol) | barrier (kcal/mol) | kind |
|---|---|---|---|
| C=P.NCC1=CCCC1 | 25 ± 1 | 44 ± 1 |  |
| CP.NCC1=CCC=C1 | 19 ± 1 | 75 ± 2 |  |

* * *

COC(S)N=C=O

| product | reaction energy (kcal/mol) | barrier (kcal/mol) | kind |
|---|---|---|---|
| COC=S.N#CO | 27 ± 1 | 36 ± 1 |  |
| CO.O=C=NC=S | 14 ± 1 | 38 ± 1 | loss of methanol |
| COC(=O)/N=C/S | -8 ± 1 | 38 ± 1 | [1,3] shift of a group |
| COC=S.N=C=O | 2 ± 1 | 49 ± 1 | loss of isocyanic acid |
| C=O.O=C/N=C\S | 24 ± 1 | 56 ± 1 | loss of formaldehyde |
| C=O.O=C/N=C/S | 25 ± 1 | 57 ± 1 | loss of formaldehyde |

* * *

CC(O)(F)[SiH3].O=NC#CO

| product | reaction energy (kcal/mol) | barrier (kcal/mol) | kind |
|---|---|---|---|
| CC(O)(F)[SiH2]ON=C=CO | -77 ± 1 | 12 ± 1 | addition |
| CC(O)(F)[SiH2]C(O)=C=NO | -59 ± 1 | 34 ± 1 | addition |
| CC(O)(F)[SiH2]OC#CN=O.[H][H] | -18 ± 1 | 35 ± 1 |  |

* * *

CC1=C2CC2(C)CC(ON)=N1

| product | reaction energy (kcal/mol) | barrier (kcal/mol) | kind |
|---|---|---|---|
| C=C1C(C)=N[C@]2(ON)C[C@]12C | -13 ± 1 | 27 ± 2 | [1,5] shift of a group |
| CC1=NC(C)(ON)CC2=C1C2 | 24 ± 1 | 82 ± 1 | [1,5] shift of a group |

* * *

C=C(N)P(C)C.NC(N)CC=S

| product | reaction energy (kcal/mol) | barrier (kcal/mol) | kind |
|---|---|---|---|
| CP(C)C(=N)CC(S)CC(N)N | -26 ± 1 | 12 ± 1 | addition |
| CP(C)C(=N)CSCCC(N)N | -25 ± 1 | 14 ± 1 | addition |

* * *

CC(=O)OCC(=O)S

| product | reaction energy (kcal/mol) | barrier (kcal/mol) | kind |
|---|---|---|---|
| CC(=O)OCC(O)=S | 2 ± 1 | 32 ± 1 | [1,3] hydrogen shift |
| CC1(O)OCC(=O)S1 | 5 ± 1 | 37 ± 1 |  |
| CC(=O)SC(=O)CO | 10 ± 1 | 46 ± 1 |  |
| CC1(O)OC=C(S)O1 | 23 ± 1 | 50 ± 1 |  |
| C=C1OCC(O)(S)O1 | 29 ± 1 | 62 ± 1 |  |
| CC(=O)OC(=O)CS | -2 ± 1 | 69 ± 1 |  |
| CC(=O)O/C=C(/O)S | 20 ± 1 | 71 ± 1 | [1,3] hydrogen shift |
| COC(C)=O.O=C=S | -8 ± 1 | 76 ± 1 |  |

* * *

C/N=C/OCl

| product | reaction energy (kcal/mol) | barrier (kcal/mol) | kind |
|---|---|---|---|
| CN=C=O.Cl | -51 ± 1 | 38 ± 2 | loss of hydrogen chloride |